Easiest reactions found, calculated (gas phase, no zero-point energy; reactants and products apart; closed-shell steps only; from a machine-learned potential)

Reactant: C=C(N)C1CPNP1C
Product: CP1[C@H]2CPN1[C@]2(C)N
Barrier: 59.2 ± 0.6 kcal/mol
Reaction energy: 28.2 ± 0.6 kcal/mol

Reactant: C=C(N)C1CPNP1C
Product: CC(=N)C1CPNP1C
Barrier: 64.2 ± 0.6 kcal/mol
Reaction energy: -3.5 ± 0.6 kcal/mol

Reactant: C=C(N)C1CPNP1C
Product: [CH-]=C([NH3+])C1CPNP1C
Barrier: 75.4 ± 0.6 kcal/mol
Reaction energy: 70.4 ± 0.6 kcal/mol

Reactant: C=C=CC#CS.S=CC1CNO1
Product: C=C1C=C=C(S)S[C@H]1[C@@H]1CNO1
Barrier: 11.8 ± 0.9 kcal/mol
Reaction energy: -41.6 ± 0.9 kcal/mol

Reactant: C/C(Cl)=C(/S)CN
Product: CC(=C=S)CN.Cl
Barrier: 59.0 ± 0.5 kcal/mol
Reaction energy: 19.6 ± 0.5 kcal/mol

Reactant: CC1(SCO)CC1
Product: C=O.CCC(C)=S
Barrier: 47.9 ± 0.5 kcal/mol
Reaction energy: 7.9 ± 0.5 kcal/mol

Reactant: CC1(SCO)CC1
Product: C=O.CC1(S)CC1
Barrier: 53.2 ± 0.5 kcal/mol
Reaction energy: 19.5 ± 0.5 kcal/mol

Reactant: CC1(SCO)CC1
Product: C=S.CC1(O)CC1
Barrier: 81.5 ± 0.5 kcal/mol
Reaction energy: 26.8 ± 0.5 kcal/mol

Reactant: CC1(SCO)CC1
Product: C=C1CC1.OCS
Barrier: 84.7 ± 0.5 kcal/mol
Reaction energy: 36.6 ± 0.5 kcal/mol

Reactant: CC1(SCO)CC1
Product: CC1(SC=O)CC1.[H][H]
Barrier: 95.8 ± 0.5 kcal/mol
Reaction energy: 18.4 ± 0.5 kcal/mol

Reactant: N=C1CNSS1.O=C1[C@@H]2CS[C@H]12
Product: O[C@]1(/N=C2/CNSS2)[C@H]2SC[C@H]21
Barrier: 21.9 ± 0.9 kcal/mol
Reaction energy: -28.8 ± 0.9 kcal/mol

Reactant: O=C(Cl)OC#CN1NO1
Product: O=C(Cl)OC#C/N=[NH+]\[O-]
Barrier: 15.9 ± 2.1 kcal/mol
Reaction energy: -52.6 ± 0.6 kcal/mol

Reactant: CO[C@]1(C)O[C@H]1[C@@]1(C)NO1
Product: CNC(=O)[C@@H]1O[C@@]1(C)OC
Barrier: 43.6 ± 2.2 kcal/mol
Reaction energy: -60.4 ± 0.7 kcal/mol

Reactant: CO[C@]1(C)O[C@H]1[C@@]1(C)NO1
Product: C=C(NO)[C@@H]1O[C@@]1(C)OC
Barrier: 64.8 ± 0.7 kcal/mol
Reaction energy: -2.8 ± 0.7 kcal/mol

Reactant: CO[C@]1(C)O[C@H]1[C@@]1(C)NO1
Product: C=C(ON)[C@@H]1O[C@@]1(C)OC
Barrier: 76.5 ± 0.7 kcal/mol
Reaction energy: 4.2 ± 0.7 kcal/mol

Reactant: CO[C@]1(C)O[C@H]1[C@@]1(C)NO1
Product: COC1(C)O/C1=C(\C)NO
Barrier: 78.8 ± 0.7 kcal/mol
Reaction energy: 3.5 ± 0.7 kcal/mol

Reactant: C=C(C)C1(Cl)CNN1S
Product: CC(C)=C(Cl)CNN=S
Barrier: 30.4 ± 0.6 kcal/mol
Reaction energy: -16.1 ± 0.6 kcal/mol

Reactant: C=C(C)C1(Cl)CNN1S
Product: C=C(C)C1(Cl)CN[SH]=N1
Barrier: 33.1 ± 2.1 kcal/mol
Reaction energy: -8.0 ± 0.7 kcal/mol

Reactant: C=C(C)C1(Cl)CNN1S
Product: CC1(C)SN2NCC21Cl
Barrier: 57.2 ± 2.1 kcal/mol
Reaction energy: -0.8 ± 0.6 kcal/mol

Reactant: C=C(C)C1(Cl)CNN1S
Product: CC1=C(Cl)N(S)NCC1
Barrier: 62.2 ± 2.1 kcal/mol
Reaction energy: -18.5 ± 0.6 kcal/mol

Reactant: CC#CC1=NN1.CN1C=C1OCl
Product: CC#CC(=N)/N=C\C(=N\C)OCl
Barrier: 5.3 ± 0.8 kcal/mol
Reaction energy: -131.6 ± 0.8 kcal/mol

Reactant: C#CCCO.CP(N)C#CN
Product: CP(N)C(=C=N)/C=C/CCO
Barrier: 30.1 ± 0.8 kcal/mol
Reaction energy: -47.6 ± 0.8 kcal/mol

Reactant: CC(C)([SiH3])C(N)N
Product: CC(C)=CN.N[SiH3]
Barrier: 39.6 ± 0.5 kcal/mol
Reaction energy: 0.1 ± 0.5 kcal/mol

Reactant: CC(C)([SiH3])C(N)N
Product: CC(C)([SiH3])C=N.N
Barrier: 55.4 ± 0.5 kcal/mol
Reaction energy: 11.4 ± 0.5 kcal/mol

Reactant: CC(C)([SiH3])C(N)N
Product: CC(C)([SiH3])C(=N)N.[H][H]
Barrier: 81.2 ± 0.6 kcal/mol
Reaction energy: 18.9 ± 0.5 kcal/mol

Reactant: CC(C)([SiH3])C(N)N
Product: CC(C)[SiH2]N.[CH]N
Barrier: 96.9 ± 0.5 kcal/mol
Reaction energy: 34.2 ± 0.5 kcal/mol

Reactant: CC(C)([SiH3])C(N)N
Product: CC(C)(N)C(N)[SiH3]
Barrier: 97.4 ± 0.5 kcal/mol
Reaction energy: 2.1 ± 0.5 kcal/mol

Reactant: SC1(Cl)[CH-][NH+]=CC1
Product: SC1=CNC(Cl)C1
Barrier: 0.4 ± 0.5 kcal/mol
Reaction energy: -33.9 ± 0.5 kcal/mol

Reactant: SC1(Cl)[CH-][NH+]=CC1
Product: SC1(Cl)C=CNC1
Barrier: 30.1 ± 0.5 kcal/mol
Reaction energy: -27.2 ± 0.5 kcal/mol

Reactant: SC1(Cl)[CH-][NH+]=CC1
Product: C=CN/C=C(\S)Cl
Barrier: 32.1 ± 0.5 kcal/mol
Reaction energy: -15.5 ± 0.5 kcal/mol

Reactant: SC1(Cl)[CH-][NH+]=CC1
Product: SC1(Cl)C=NCC1
Barrier: 42.6 ± 0.5 kcal/mol
Reaction energy: -32.0 ± 0.5 kcal/mol

Reactant: SC1(Cl)[CH-][NH+]=CC1
Product: SC1(Cl)CC=NC1
Barrier: 43.6 ± 0.5 kcal/mol
Reaction energy: -31.7 ± 0.5 kcal/mol